Computed reactions and their energies (electronic energies, gas phase; products apart)

CSCC(=O)C(=O)C[N+](=O)[O-]
→ C=[N+]([O-])OC(=O)C(=O)CSC: ΔE 51 ± 3 kJ/mol
→ C/[S+]=C/C(=O)C(=O)CN([O-])O: ΔE 181 ± 9 kJ/mol
→ CS/C=C1\O[N+]([O-])(O)CC1=O: ΔE 175 ± 3 kJ/mol
→ C[S+]1CC(=O)C([O-])([N+](=O)[O-])C1: ΔE 151 ± 3 kJ/mol
→ CS(=O)CC(=O)C(=O)CN=O: ΔE 52 ± 3 kJ/mol
→ CSCC(=O)C(=O)CON=O: ΔE 15 ± 3 kJ/mol
→ CSCC(=O)C(=O)/C=[N+](\[O-])O: ΔE 42 ± 3 kJ/mol
→ C=C=O.CSCC(=O)ON=O: ΔE 49 ± 3 kJ/mol